Substituent effects on [R]C(C)=O with N,N-dimethylvinylamine (addition), calculated (gas phase, electronic energies; relative to separate molecules; closed-shell steps only; lowest routes found; machine-learned potential, ±3 kJ/mol)

R = vinyl: C=CC(C)=O.C=CN(C)C → C=CC(=C)OCCN(C)C

barrier, kJ/mol
C=CN(C)C.CC(=O)Cl → C=C(Cl)OCCN(C)C: 220
C=CN(C)C.COC(C)=O → C=C(OC)OCCN(C)C: 255
C=CN(C)C.CC(=O)P(C)C → C=C(OCCN(C)C)P(C)C: 218
C=CN(C)C.CC=O → C=COCCN(C)C: 215
C=CC(C)=O.C=CN(C)C → C=CC(=C)OCCN(C)C: 217